[1,5] hydrogen shift: 15 computed examples (gas phase, no zero-point energy; closed-shell steps only; machine-learned potential)

(reaction energy; kcal/mol)
CC1(CS)NC=CC1=N>>CC1(CS)N=CC=C1N  -3.6 ± 0.6
C/C=C(/CCN(C)C)OC=S>>C=C/C(CCN(C)C)=[O+]\C[S-]  55.9 ± 2.1
C/N=C1/CN(O)C1Cl>>C/[NH+]=C1/CN([O-])C1Cl  31.3 ± 0.6
C/C(C=O)=N/C(C)N>>CC(=C/O)/N=C(\C)N  -9.9 ± 0.6
CC1(CS)NC=CC1=N>>CC1(C[S-])NC=CC1=[NH2+]  10.2 ± 0.6
[BH3-]/[NH+]=C/C=C>>BN/C=C\C  -31.2 ± 0.3
N=C(O)/C(N)=C\N>>N=C/C(N)=C(\N)O  3.2 ± 0.5
C/C=C(\C)C(CO)=C(C)C>>C=C/C(C)=C(\CO)C(C)C  2.1 ± 0.4
NC1=CC(O)C=C=C1>>NC1=CC#CC(O)C1  9.3 ± 0.6
C/C(O)=C(C)\C(CO)=C(\C)S>>C=C(O)/C(C)=C(/CO)C(C)S  6.8 ± 0.8
C#C/C=C(\N)C=N>>C=C=CC(=N)C=N  6.9 ± 0.5
C/C=N/C(C=O)=C(\N)S>>CC/N=C(/C=O)C(=N)S  11.9 ± 0.6
CC(C)=C(Cl)C=C=CF>>C=C(C)/C(Cl)=C\C=C\F  -16.4 ± 0.6
C/C=C(\C)C(CO)=C(C)C>>C=C(C)/C(CO)=C(/C)CC  1.7 ± 0.4
C=CC1=C(C)ONCS1>>C=C1ONCS/C1=C/C  6.0 ± 0.6